Computed reactions, easiest found (gas phase, no zero-point energy; products apart; ±0.3 kcal/mol)

# CC1CCC=C=C1O
→ CC1CCC=CC1=O: activation energy 21.1 kcal/mol, ΔE = -51.5 kcal/mol
→ C[C@]12CCC=C1[C@@H]2O: activation energy 54.6 kcal/mol, ΔE = 16.0 kcal/mol
→ C=CC.C=CC#CO: activation energy 56.5 kcal/mol, ΔE = 31.3 kcal/mol
→ C/C=C\CC=C=CO: activation energy 63.0 kcal/mol, ΔE = 1.8 kcal/mol
→ CC1C#CC=CC1.O: activation energy 91.5 kcal/mol, ΔE = 31.6 kcal/mol